Computed reactions, easiest found (gas phase, electronic energies; products apart; from a machine-learned potential, ±0.03 eV)

CCC(=N)CC[SiH3]

| product | reaction energy (eV) | barrier (eV) | kind |
|---|---|---|---|
| CCC1CC[SiH2]N1 | -1.24 | 1.97 |  |
| CC[C-]1CC[SiH2][NH2+]1 | 1.43 | 2.37 |  |
| C=C(N)CC.C=[SiH2] | 1.94 | 2.75 |  |
| CC/C(N)=C\C[SiH3] | 0.13 | 2.88 | [1,3] hydrogen shift |
| CC/C(N)=C/C[SiH3] | 0.05 | 3.03 | [1,3] hydrogen shift |
| C/C=C(/N)CC[SiH3] | 0.18 | 3.84 | [1,3] hydrogen shift |
| CC.N#CCC[SiH3] | 0.26 | 4.35 | loss of ethane |

C=NN(C=C=O)C(=C)CC

| product | reaction energy (eV) | barrier (eV) | kind |
|---|---|---|---|
| C=N[N+]1=C(CC)CC([O-])=C1 | -0.33 | 0.63 | ring closure (ring of 5) |
| C=C(CC)[N+]1=NCC([O-])=C1 | -0.81 | 0.70 | ring closure (ring of 5) |
| C#N.CC/C(C)=N/C=C=O | -0.92 | 1.61 | loss of hydrogen cyanide |
| C#N.C=C(CC)/N=C/C=O | -0.91 | 1.69 | loss of hydrogen cyanide |
| C#N.C=C(CC)/N=C\C=O | -0.75 | 1.86 | loss of hydrogen cyanide |
| C#COC/C(CC)=N\N=C | 1.13 | 2.52 | [3,3] sigmatropic shift |
| C#CCC.C/N=N/C=C=O | 1.30 | 3.04 |  |